Loss of water, calculated (electronic energies, gas phase; products apart; closed-shell steps only; ±3 kJ/mol)

barrier, reaction energy in kJ/mol
O=C1CCC(O)CC1(F)F | O.O=C1CCC=CC1(F)F | 294 | 62
CCC(C)(O)/C=C(/C)Cl | C=C(/C=C(/C)Cl)CC.O | 292 | 55
C=C(N)CCC(O)S | C=C(N)CCC=S.O | 151 | 59
C[C@@H]1C[C@@](C)(C#N)[C@](C)(O)O1 | C=C1O[C@H](C)C[C@@]1(C)C#N.O | 273 | 87
CC#C[C@@H](SN)[C@@H](C)O | C=CC(C#CC)SN.O | 308 | 71
C#CCC(C)(O)CN | C#CCC(=C)CN.O | 309 | 82